Calculated reaction energies (gas phase, electronic energies; products apart; closed-shell steps only; machine-learned potential, ±3 kJ/mol)

From Cc1cccc(C(F)F)c1
→ FC(F)C1=C[C@@H]2C[C@@H]2C=C1: energy change 152 kJ/mol

---

From CSc1cccc(CO)c1
→ CSC1=CC2(CC=C1)CO2: energy change 168 kJ/mol
→ C=O.CSc1ccccc1: energy change 83 kJ/mol  (loss of formaldehyde)
→ CSC1=CCC=C2COC21: energy change 213 kJ/mol

---

From Cc1cccc(-c2cccs2)c1
→ C1=C[C@@H]2C[C@@H]2C=C1c1cccs1: energy change 158 kJ/mol

---

From CC#CCc1cccc(C(C)=O)c1
→ CC#C[C@@H]1[C@@H]2C=CC=C(C(C)=O)[C@H]12: energy change 137 kJ/mol

---

From C#Cc1cccc(CCO)c1
→ C#CC1=CC=CC(=C)C1.C=O: energy change 209 kJ/mol  (loss of formaldehyde)
→ C#C[C@@H]1C=CC=C2CCO[C@H]21: energy change 124 kJ/mol

---

From COOc1cccc(CC#N)c1
→ C=O.N#CCC1=CC=CC(=O)C1: energy change -121 kJ/mol  (loss of formaldehyde)